Easiest reactions found, calculated (gas phase, electronic energies; reactants and products apart; closed-shell steps only)

{"reactant": "CCC[C@H](C)[C@H](C)S[SiH3]", "reactions_kcal_mol": [{"product": "C/C=C(/C)CCC.[SiH3]S", "barrier": 63, "reaction_energy": 19, "error": 1}]}


{"reactant": "FC1=C=C2PC2CO1", "reactions_kcal_mol": [{"product": "C=CPC#CC(=O)F", "barrier": 7, "reaction_energy": -49, "error": 1}]}


{"reactant": "CPCC1=CC1.O=C1OC1(F)Cl", "reactions_kcal_mol": [{"product": "CPC[C@]1(Cl)C[C@H]1[C@]1(F)OC1=O", "barrier": 16, "reaction_energy": -54, "error": 1}]}


{"reactant": "C#CC(CF)SSN(C)N", "reactions_kcal_mol": [{"product": "C#CC(=S)CF.CN(N)S", "barrier": 57, "reaction_energy": 34, "error": 2}, {"product": "C#CC(CF)SS.C=NN", "barrier": 74, "reaction_energy": 11, "error": 1}]}


{"reactant": "CCCO/C(Cl)=C/S", "reactions_kcal_mol": [{"product": "C=CC.O=C(Cl)CS", "barrier": 40, "reaction_energy": -1, "error": 1, "type": "loss of propene"}, {"product": "CCC[OH+]/C(Cl)=[C-]/S", "barrier": 74, "reaction_energy": 72, "error": 1, "type": "[1,3] hydrogen shift"}]}


{"reactant": "C=C1O[C@H]2S[C@@H]12.C=CCPC", "reactions_kcal_mol": [{"product": "CP/C=C/C[C@@]1(C)O[C@H]2S[C@H]21", "barrier": 40, "reaction_energy": -31, "error": 1, "type": "addition"}]}


{"reactant": "CC(C)NC(F)(F)N=C=O", "reactions_kcal_mol": [{"product": "CC(C)N/C(F)=N/C(=O)F", "barrier": 29, "reaction_energy": -3, "error": 1, "type": "[1,3] shift of a group"}, {"product": "CC(C)N=C(F)F.N#CO", "barrier": 42, "reaction_energy": 42, "error": 1}, {"product": "CC(C)=[NH+]C(F)(F)/N=C/[O-]", "barrier": 43, "reaction_energy": 36, "error": 1, "type": "[1,5] hydrogen shift"}, {"product": "CC(C)N=C(F)F.N=C=O", "barrier": 52, "reaction_energy": 17, "error": 1, "type": "loss of isocyanic acid"}, {"product": "CC1(C)NC(F)(F)N=C1O", "barrier": 80, "reaction_energy": -7, "error": 1}, {"product": "CC1(C)NC(F)(F)NC1=O", "barrier": 86, "reaction_energy": -18, "error": 1}]}


{"reactant": "CS[C@]1(C)C2=C[C@]21C", "reactions_kcal_mol": [{"product": "CS[C@]12C[C@H]1C=C2C", "barrier": 34, "reaction_energy": -30, "error": 1}, {"product": "CSC1=C(C)C=C1C", "barrier": 49, "reaction_energy": -18, "error": 1}, {"product": "CC1=C[C@@]2(C)S[C@@]12C", "barrier": 57, "reaction_energy": -43, "error": 1}]}


{"reactant": "COC(N)=S.FC1=C2[CH-][S+]12", "reactions_kcal_mol": [{"product": "COC(=S)[NH2+]C1=C(F)S[CH-]1", "barrier": 3, "reaction_energy": -16, "error": 1}, {"product": "NC(=S)OCC1[CH-][S+]=C1F", "barrier": 13, "reaction_energy": -66, "error": 1}]}


{"reactant": "C=CC(BC)=C=O", "reactions_kcal_mol": [{"product": "C=C/C(=B/C)C=O", "barrier": 32, "reaction_energy": 24, "error": 1, "type": "[1,3] hydrogen shift"}, {"product": "CBC1=CCC1=O", "barrier": 37, "reaction_energy": 14, "error": 1, "type": "ring closure (ring of 4)"}, {"product": "C=C/C=[B-](/C)C#[O+]", "barrier": 65, "reaction_energy": 3, "error": 1}, {"product": "C[B+]/C([C-]=O)=C\\C", "barrier": 72, "reaction_energy": 57, "error": 2, "type": "[1,4] hydrogen shift"}, {"product": "C=CC1BCC1=O", "barrier": 83, "reaction_energy": 23, "error": 1}]}


{"reactant": "C=C1CC[C@H]2[C@@H](F)[C@@]12F", "reactions_kcal_mol": [{"product": "C=C1CC=C[C@@H](F)[C@@H]1F", "barrier": 66, "reaction_energy": -16, "error": 2}]}


{"reactant": "CC=C=NC#COC1(Cl)CN1", "reactions_kcal_mol": [{"product": "CC=C=NC=C=O.ClC1=NC1", "barrier": 27, "reaction_energy": -10, "error": 1}, {"product": "CC=C=NC(=C=O)CC(=N)Cl", "barrier": 42, "reaction_energy": -67, "error": 1}, {"product": "C=C(Cl)NC(=C=O)N=C=CC", "barrier": 42, "reaction_energy": -51, "error": 1}, {"product": "CC=C=NC#COC1=NC1.Cl", "barrier": 46, "reaction_energy": 24, "error": 1, "type": "loss of hydrogen chloride"}, {"product": "CC=C=NC=C=O.ClC1=CN1", "barrier": 52, "reaction_energy": 26, "error": 1}, {"product": "CC=C=NC(=C=O)C1(Cl)CN1", "barrier": 62, "reaction_energy": -44, "error": 1, "type": "[1,3] shift of a group"}, {"product": "C#COC1(Cl)CN1.C=CC#N", "barrier": 70, "reaction_energy": -10, "error": 1}, {"product": "CC=C=NC#CO/C(Cl)=N\\C", "barrier": 90, "reaction_energy": -14, "error": 1}]}